Calculated relative energies of isomers, kcal/mol (gas phase, no zero-point energy; best shapes found; from a machine-learned potential)

| isomer | energy |
|---|---|
| B/C=C\O | 0.0 |
| BCC=O | 1.7 ± 0.3 |
| [BH3-]CC#[O+] | 19.1 ± 0.3 |

| isomer | energy |
|---|---|
| BCC(C)C(=C)C | 0.0 |
| BCC/C(C)=C\C | 0.9 ± 0.5 |
| B[C@@H]1C[C@]1(C)CC | 0.9 ± 0.5 |

| isomer | energy |
|---|---|
| C=CCO/N=C/CC | 0.0 |
| C=CCO/N=C\CC | 0.2 ± 0.6 |
| C=CCC(CC)N=O | 5.5 ± 0.6 |

| isomer | energy |
|---|---|
| O=C1COC(=S)SC(=O)N1 | 0.0 |
| O=C=NC(=O)COC(=S)S | 3.3 ± 0.7 |
| O=C=NC1(O)COC(=S)S1 | 3.7 ± 0.7 |
| C=C(O)n1sc(=O)sc1=O | 4.4 ± 0.7 |
| O=C1N=C(O)COC(=S)S1 | 11.1 ± 0.7 |
| O=C=N/C(O)=C\OC(=S)S | 20.2 ± 0.7 |

| isomer | energy |
|---|---|
| Nc1ccc(CBS)cc1 | 0.0 |
| NC1=C[C@@H]2SBC[C@H]2C=C1 | 20.2 ± 0.7 |
| N=C1C=CC(CBS)=CC1 | 27.3 ± 0.7 |
| SBCC1=C[C@@H]2N[C@@H]2C=C1 | 45.5 ± 0.7 |
| NC1=C=CC(CBS)=CC1 | 70.9 ± 0.7 |

| isomer | energy |
|---|---|
| CC(C)=C(C)/C=C(/F)C=S | 0.0 |
| C=C(C)/C(C)=C/C(F)=C/S | 0.2 ± 0.7 |
| C=C(C)[C@@]1(C)C[C@]2(F)S[C@@H]21 | 10.4 ± 0.7 |
| C=C(C)[C@@]1(C)C=C(F)[C@@H]1S | 10.9 ± 0.7 |

| isomer | energy |
|---|---|
| C=C1C/C(=C/C)C(=S)N1 | 0.0 |
| CC1=NC2=C(CCS2)C1 | 0.5 ± 0.6 |
| C=CC1CC(=C)NC1=S | 4.2 ± 0.6 |
| C=C1CC2=C(N1)SCC2 | 7.9 ± 0.6 |

| isomer | energy |
|---|---|
| CCC(N=O)c1ccc(OC)cc1 | 0.0 |
| CCC1=NO[C@@H]2C=C(OC)C=C[C@H]12 | 2.3 ± 0.9 |
| COC1=C[C@@H]2CC[C@H](N=O)C2=CC1 | 20.6 ± 0.9 |

| isomer | energy |
|---|---|
| [O-]/[N+]([SiH3])=C\Cc1ccncc1 | 0.0 |
| O=NC([SiH3])Cc1ccncc1 | 15.8 ± 0.8 |
| [SiH3]C1=NOC2(C=CN=CC2)C1 | 18.5 ± 0.8 |
| [SiH3]C1=NO[C@@H]2C=NC=C[C@H]2C1 | 25.6 ± 0.8 |
| O=N[C@@H]1C[C@@H]2C=CN=C[C@H]2[SiH2]1 | 29.4 ± 0.8 |

| isomer | energy |
|---|---|
| CSC/C(CF)=N\O | 0.0 |
| CSC/C(CF)=N/O | 0.7 ± 0.6 |
| CSCC(CF)N=O | 19.6 ± 0.6 |
| C/[S+]=C\C(CF)N[O-] | 40.9 ± 0.6 |